Calculated reaction energies (gas phase, no zero-point energy; products apart; machine-learned potential, ±0.6 kcal/mol)

Start: C[C@H]1CN[C@@H](O)N1O
- CC(CN)N(O)C=O: ΔE -4 kcal/mol
- CC(CNC=O)NO: ΔE -7 kcal/mol
- CC1=NC(O)NC1.O: ΔE -29 kcal/mol
- CC1CNC(O)=N1.O: ΔE -39 kcal/mol
- CN1[C@H](O)CN[C@H]1O: ΔE -30 kcal/mol
- CC1CN[C]N1O.O: ΔE 32 kcal/mol
- CC(CNCO)N=O: ΔE 23 kcal/mol